Computed reactant, transition state and product (gas phase, no zero-point energy; from a machine-learned potential, ±0.7 kcal/mol)

C[C@@H]1C[C@]1(O)C(F)(F)CF → CCCC(=O)C(F)(F)CF

Reactant (Å):
C -0.148 -1.633 -1.323
C 0.103 -0.148 -1.328
C 1.448 0.450 -0.994
C 0.271 0.719 -0.114
O -0.263 2.013 -0.175
C 0.271 0.207 1.303
F 0.787 -1.049 1.359
F 1.086 0.986 2.069
C -1.081 0.228 1.982
F -2.008 -0.403 1.178
H 0.007 -2.031 -2.324
H 0.521 -2.154 -0.645
H -1.172 -1.853 -1.022
H -0.431 0.390 -2.103
H 2.200 -0.224 -0.610
H 1.804 1.287 -1.571
H -1.197 1.935 -0.380
H -1.014 -0.301 2.929
H -1.390 1.258 2.136

Transition state (Å), 71 kcal/mol above it:
C -0.415 -1.491 -1.359
C -0.051 -0.033 -1.341
C 1.367 0.466 -1.013
C 0.406 0.908 0.005
O -0.225 2.099 -0.014
C 0.402 0.227 1.370
F 0.902 -1.036 1.311
F 1.249 0.942 2.149
C -0.943 0.222 2.055
F -1.839 -0.478 1.271
H -0.109 -1.928 -2.310
H 0.079 -2.036 -0.562
H -1.489 -1.625 -1.248
H -0.464 0.577 -2.144
H 2.061 -0.313 -0.730
H 1.759 1.241 -1.655
H -0.764 0.963 -0.599
H -0.849 -0.276 3.018
H -1.286 1.246 2.162

Product (Å), at -16 kcal/mol:
C 0.214 -1.663 -2.401
C -0.286 -0.658 -1.375
C 0.883 0.027 -0.658
C 0.376 1.017 0.349
O 0.157 2.180 0.109
C 0.131 0.520 1.786
F -0.077 -0.820 1.790
F 1.273 0.746 2.491
C -1.002 1.217 2.497
F -2.168 0.961 1.811
H 0.833 -1.176 -3.153
H 0.813 -2.439 -1.925
H -0.617 -2.148 -2.912
H -0.892 0.107 -1.863
H 1.502 -0.722 -0.165
H 1.488 0.576 -1.378
H -0.925 -1.155 -0.644
H -1.085 0.817 3.505
H -0.819 2.287 2.506

Changing bonds at start, saddle and product (Å; atoms numbered as listed): C2–C4 1.50, 1.70, 2.49; O5–H17 0.96, 1.39, 3.59; C2–H17 2.63, 1.43, 1.09


C=C=NC(O)(N=N)C(N)=O → C=C/N=C(\O)C(N)=O.N#N (loss of nitrogen)

Reactant (Å):
C -0.346 -2.673 -1.244
C -0.413 -1.592 -0.515
N -0.568 -0.591 0.177
C 0.551 0.285 0.474
O 1.776 -0.286 0.258
N 0.506 0.728 1.915
N -0.380 0.275 2.646
C 0.435 1.573 -0.368
N -0.776 2.148 -0.393
O 1.429 1.997 -0.926
H -0.119 -3.618 -0.779
H -0.501 -2.615 -2.309
H 2.285 0.372 -0.244
H -1.008 -0.363 2.116
H -0.899 3.000 -0.906
H -1.567 1.690 0.019

Transition state (Å), 6 kcal/mol above it:
C -0.737 -2.844 -0.254
C -0.583 -1.547 -0.104
N -0.568 -0.317 -0.389
C 0.541 0.433 -0.125
O 1.761 -0.092 -0.419
N 0.592 0.487 1.633
N 0.214 -0.488 2.187
C 0.452 1.897 -0.496
N -0.783 2.421 -0.492
O 1.485 2.503 -0.718
H -0.848 -3.496 0.597
H -0.718 -3.268 -1.247
H 2.336 0.678 -0.568
H -0.260 -1.229 1.494
H -0.899 3.385 -0.742
H -1.575 1.808 -0.437

Product (Å), at -79 kcal/mol:
C -1.463 -2.408 0.212
C -0.345 -1.686 0.108
N -0.396 -0.373 -0.376
C 0.685 0.295 -0.438
O 1.904 -0.124 -0.080
N 0.296 0.766 2.744
N 0.420 -0.209 3.234
C 0.689 1.714 -0.944
N -0.505 2.189 -1.315
O 1.752 2.317 -0.982
H -1.431 -3.419 0.588
H -2.415 -1.989 -0.079
H 2.487 0.638 -0.258
H 0.618 -2.091 0.397
H -0.580 3.126 -1.660
H -1.304 1.586 -1.231

Changing bonds at start, saddle and product (Å; atoms numbered as listed): C4–N6 1.51, 1.76, 3.24; N7–H14 1.04, 1.12, 3.41; C2–H14 2.96, 1.66, 1.08


CC[C@@]1([C@@H](C)SCl)NCSS1 → CC/C(NCSS)=C(\C)SCl

Reactant (Å):
C -0.452 -2.203 -0.348
C -1.020 -0.820 -0.642
C -0.117 0.342 -0.230
C 0.224 0.418 1.268
C -0.974 0.173 2.176
S 1.560 -0.721 1.805
Cl 3.177 0.504 1.672
N 1.082 0.385 -1.035
C 0.970 1.240 -2.185
S 0.359 2.870 -1.590
S -1.155 1.898 -0.620
H -1.091 -2.965 -0.793
H 0.549 -2.302 -0.763
H -0.394 -2.412 0.720
H -1.997 -0.699 -0.169
H -1.191 -0.720 -1.714
H 0.627 1.412 1.460
H -0.713 0.407 3.205
H -1.803 0.810 1.871
H -1.308 -0.863 2.136
H 1.864 0.702 -0.476
H 0.249 0.849 -2.899
H 1.941 1.377 -2.655

Transition state (Å), 43 kcal/mol above it:
C -1.013 -2.189 -0.638
C -1.048 -0.656 -0.702
C 0.231 -0.132 -0.138
C 0.353 0.161 1.279
C -0.739 -0.251 2.246
S 1.991 0.172 1.925
Cl 2.331 2.152 2.342
N 1.252 0.132 -0.931
C 1.125 0.954 -2.128
S 1.170 2.689 -1.560
S -0.473 2.679 -0.310
H -1.948 -2.593 -1.018
H -0.197 -2.580 -1.243
H -0.880 -2.542 0.383
H -1.885 -0.266 -0.130
H -1.178 -0.328 -1.728
H 0.079 1.395 0.867
H -0.530 0.197 3.215
H -1.711 0.118 1.919
H -0.806 -1.330 2.382
H 2.088 0.375 -0.401
H 0.197 0.739 -2.647
H 1.975 0.788 -2.785

Product (Å), at +7 kcal/mol:
C -1.204 -1.773 -1.213
C -1.128 -0.437 -0.472
C 0.232 -0.215 0.127
C 0.463 -0.438 1.464
C -0.620 -0.848 2.431
S 2.043 -0.162 2.092
Cl 2.029 1.885 2.572
N 1.245 0.115 -0.730
C 1.093 0.794 -1.975
S 1.293 2.615 -1.866
S -0.164 3.127 -0.533
H -2.194 -1.914 -1.643
H -0.471 -1.817 -2.018
H -1.001 -2.601 -0.535
H -1.871 -0.403 0.319
H -1.371 0.384 -1.144
H 0.537 2.928 0.598
H -1.190 0.012 2.790
H -1.319 -1.558 1.991
H -0.172 -1.325 3.298
H 2.134 0.256 -0.264
H 0.138 0.561 -2.431
H 1.885 0.496 -2.662

Bond lengths, start to saddle to product (Å; atoms in order): C3–S11 1.91, 2.90, 3.43; C4–H17 1.09, 1.33, 3.48; S11–H17 2.78, 1.83, 1.35